Hydrogen shift, calculated (gas phase, electronic energies; closed-shell steps only; from a machine-learned potential, ±0.6 kcal/mol)

reaction energy in kcal/mol
- CN1NC=CCC1=O → C[NH+]1NC=CC=C1[O-]: +30
- BC[C@@H]1OB[C@@H](C)CS1 → BCC1O[BH-]=C(C)C[SH+]1: +61
- ClC#CC1=NCCN1 → ClC#C[C-]1N=CC[NH2+]1: +50
- [O-]/C=C/Cc1ccccc1 → O/C=C/Cc1[c-]cccc1: +43
- C=C1NC(S)NC1(CC)CC → C=C1[N-]C(S)[NH2+]C1(CC)CC: +36
- C/N=C/C1=C(S)PCNC1 → C/N=C/C1=C(S)[P-]C[NH2+]C1: +23